Easiest reactions found, calculated (gas phase, no zero-point energy; products in contact; ±0.6 kcal/mol)

reactant: [O-]CC(Br)OC(F)(F)F
product: FC(F)(F)OC1CO1.[Br-]
barrier: 2.8 kcal/mol
reaction energy: -24.2 kcal/mol

reactant: [O-]CC(Br)OC(F)(F)F
product: OC[C-](Br)OC(F)(F)F
barrier: 28.7 kcal/mol
reaction energy: 6.4 kcal/mol

reactant: [O-]CC(Br)OC(F)(F)F
product: FC1(F)OCC(Br)O1.[F-]
barrier: 34.9 kcal/mol
reaction energy: 14.8 kcal/mol

reactant: [O-]CC(Br)OC(F)(F)F
product: C=O.F[C-](F)F.O=CBr
barrier: 56.3 kcal/mol
reaction energy: 55.6 kcal/mol